Easiest reactions found, calculated (gas phase, electronic energies; relative to separate molecules)

**C1=CCC=C1.C=C=CCC(C)=O**

| product | barrier (kcal/mol) | reaction energy (kcal/mol) |
|---|---|---|
| C=C=CCC(C)(O)C1C=CC=C1 | 30.9 ± 0.5 | -11.5 ± 0.5 |
| C=C=C/C=C(/C)OC1C=CCC1 | 33.3 ± 0.5 | -4.1 ± 0.5 |
| CC(=O)CC#CCC1C=CCC1 | 33.6 ± 0.5 | -22.5 ± 0.5 |
| C#C[C@@H](CC(C)=O)[C@H]1C=CCC1 | 35.4 ± 0.5 | -19.4 ± 0.5 |

---

**C=C=Cc1ccncc1.c1ccoc1**

| product | barrier (kcal/mol) | reaction energy (kcal/mol) |
|---|---|---|
| C=C1[C@@H]2C=C[C@@H](O2)[C@@H]1c1ccncc1 | 18.6 ± 1.0 | -20.8 ± 1.0 |
| C1=C[C@@H]2O[C@H]1C/C2=C/c1ccncc1 | 25.3 ± 1.0 | -22.7 ± 1.0 |
| C#C[C@@H](c1ccncc1)[C@@H]1C=COC1 | 43.8 ± 1.0 | -1.2 ± 1.0 |

---

**C=C=CC(F)F.c1ccncc1**

| product | barrier (kcal/mol) | reaction energy (kcal/mol) |
|---|---|---|
| FC(F)/C=C1\C[C@@H]2C=C[C@H]1C=N2 | 28.6 ± 0.9 | -18.1 ± 0.9 |
| C=C1[C@@H]2C=C[C@@H](C=N2)[C@H]1C(F)F | 28.6 ± 0.9 | -18.5 ± 0.9 |
| FC(F)/C=C1/C[C@@H]2C=C[C@H]1C=N2 | 32.0 ± 0.9 | -16.6 ± 0.9 |
| C=C1C(C(F)F)C2C=CN1C=C2 | 41.5 ± 0.9 | 0.5 ± 0.9 |
| FC(F)/C=C1/CC2C=CN1C=C2 | 43.0 ± 0.9 | 0.7 ± 0.9 |
| FC(F)C#CCC1CC=CC=N1 | 52.0 ± 0.9 | 10.5 ± 0.9 |
| C=C=C(C(F)F)C1C=CCN=C1 | 61.1 ± 0.9 | 9.5 ± 0.9 |
| C=C=CC(F)(F)C1C=CCC=N1 | 74.7 ± 0.9 | 6.3 ± 0.8 |